Lowest calculated barriers found (gas phase, no zero-point energy; relative to separate molecules; from a machine-learned potential, ±0.8 kcal/mol)

From C#CCSCO.N=C/C(O)=C/N
1. C=C(CSCO)C(N)C(=O)C=N; ΔE = -33.1 kcal/mol, barrier 29.4 kcal/mol  (addition)

From C[C@H]1[C@@H](Cl)N1S.N#CC1SC1=O
1. C[C@H]1[C@@H](Cl)N1SC(=O)[C@H](S)C#N; ΔE = -31.3 kcal/mol, barrier 21.4 kcal/mol
2. CC1C(Cl)[N+]1([S-])C(=O)SCC#N; ΔE = -22.5 kcal/mol, barrier 31.2 kcal/mol
3. C[C@H]1[C@@H](Cl)N1S[C@@]1(O)S[C@@H]1C#N; ΔE = -19.8 kcal/mol, barrier 36.0 kcal/mol  (addition)